Calculated reaction path (gas phase, no zero-point energy; ±0.5 kcal/mol)

COC/C=C(\C)Cl → C=CC(C)Cl.C=O (loss of formaldehyde)

Start (Å)
C 2.01 -0.05 -0.73
O 1.30 -1.24 -0.98
C 0.15 -1.35 -0.17
C -0.93 -0.40 -0.60
C -1.40 0.62 0.12
C -0.99 1.08 1.48
Cl -2.65 1.62 -0.57
H 2.87 -0.04 -1.40
H 2.36 -0.01 0.30
H 1.40 0.84 -0.93
H -0.20 -2.37 -0.29
H 0.41 -1.21 0.89
H -1.34 -0.56 -1.59
H -0.18 0.48 1.88
H -0.68 2.12 1.45
H -1.84 1.01 2.16

Saddle point (Å), 51 kcal/mol above the start
C 1.65 0.26 -0.74
O 1.53 -1.03 -0.80
C -0.12 -1.68 0.03
C -1.01 -0.74 -0.44
C -0.84 0.59 -0.02
C -0.62 1.00 1.42
Cl -1.75 1.80 -0.91
H 1.80 0.78 -1.69
H 2.21 0.68 0.11
H 0.47 0.74 -0.49
H -0.10 -2.66 -0.40
H 0.31 -1.60 1.02
H -1.50 -0.91 -1.38
H 0.00 0.28 1.93
H -0.14 1.98 1.47
H -1.58 1.06 1.92

Product (Å), 8 kcal/mol from the start
C 3.21 1.83 -0.79
O 2.23 1.18 -0.52
C -1.48 -2.25 0.31
C -1.44 -1.20 -0.52
C -0.92 0.15 -0.16
C -0.47 0.33 1.27
Cl -2.22 1.36 -0.53
H 3.50 2.03 -1.84
H 3.85 2.26 -0.01
H -0.11 0.43 -0.83
H -1.86 -3.20 -0.03
H -1.14 -2.18 1.33
H -1.79 -1.30 -1.54
H 0.36 -0.35 1.48
H -0.14 1.35 1.44
H -1.29 0.11 1.96

Changing bonds at start, saddle and product (Å; atoms numbered as listed): C1-H10 1.09, 1.31, 3.60; O2-C3 1.42, 1.96, 5.12; C5-H10 3.00, 1.40, 1.09